Loss of hydrogen fluoride: 8 computed examples (gas phase, electronic energies; products apart; closed-shell steps only; machine-learned potential, ±2 kJ/mol)

(reaction energy; kJ/mol)
C[C@@H](O/N=C\Cl)[C@](C)(N)F → CC(=N)C(C)O/N=C\Cl.F: 70
C[C@@]1(F)C(Cl)=CC=N[C@@H]1N → C=C1C(Cl)=CC=NC1N.F: 55
C=C(/C=C/C)CCF → C=CC(=C)/C=C/C.F: 54
NCSCC(F)F → F.NCS/C=C\F: 87
CC(S)C1(F)CC1 → CC(S)=C1CC1.F: 85
N=CC(F)CN(N)N → F.N=C=CCN(N)N: 74
CC(C)(CN)C(=O)F → CC1(C)C(=O)C1N.F: 216
FC(F)(F)C1C=C1Cl → F.FC(F)=C1C=C1Cl: 178